[R]C#N with phosphaethene (addition): computed barriers against R (gas phase, electronic energies; relative to separate molecules; lowest routes found; from a machine-learned potential, ±0.5 kcal/mol)

R = cyclobutyl: C=P.N#CC1CCC1 → C=PC(=N)C1CCC1

| R | barrier (kcal/mol) | reaction energy (kcal/mol) |
|---|---|---|
| trifluoromethoxy | 26 | -32 |
| methoxy | 28 | -29 |
| hydroxy | 31 | -30 |
| trifluoromethyl | 32 | -19 |
| amino | 33 | -20 |
| H | 39 | -11 |
| cyclopropyl | 39 | -9 |
| cyclobutyl | 40 | -8 |
| propynyl | 41 | -10 |
| dihydroxyboryl | 44 | -2 |
| trimethylsilyl | 44 | 4 |